Computed barriers and reaction energies (gas phase, electronic energies; relative to the pair in contact; products in contact; ±3 kJ/mol)

N#[C-:2].N=[C:1]=NCc1cccs1 → N#[C:2][C:1](=N)[N-]Cc1cccs1 (addition): formed C1-C2; barrier 50 kJ/mol; energy change -52 kJ/mol

N#[C-:3].N=C=[N:2][CH2:1]c1cccs1 → N#[C:3][CH2:1]c1cccs1.[NH-]C#[N:2] (substitution at carbon): broken C1-N2; formed C1-C3; barrier 156 kJ/mol; energy change -57 kJ/mol